Isomers by computed energy, kcal/mol (gas phase, electronic energies; best shapes found)

S=C=CCC#CC1CC1  0.0
S=C=C1C/C1=C\C1CC1  8.1 ± 0.7
CCC=C=C=CC#CS  10.1 ± 0.6
SC#CCC#CC1CC1  13.6 ± 0.6
SC#CC/C=C1/[C@H]2C[C@@H]12  25.5 ± 0.6
S/C=C1\CC1=C=C1CC1  31.4 ± 0.6

CCCC(=O)SC(C)C  0.0
CCCC(=O)CC(C)S  7.8 ± 0.6
CCC/C(O)=C/C(C)S  16.5 ± 0.6
CC/C=C(/O)CC(C)S  19.7 ± 0.6
CCC/C(O)=C\C(C)S  19.7 ± 0.6

C=C(CCC)C(=O)SC  0.0
C=C1CCCC1(O)SC  4.4 ± 0.6
CSC1=C(CO)CCC1  6.4 ± 0.6

N=C1CCC(N)=C(N)C=N1  0.0
N=C1C=N[C@@]2(N)CC[C@@]12N  10.9 ± 0.7
N=CC(=N)C1(N)CCC1=N  27.3 ± 0.7
[NH-]C1=CN=C(N)CCC1=[NH2+]  27.8 ± 2.1

ClC/C=C/c1cccs1  0.0
Cl[C@@H]1C[C@H]1c1cccs1  10.6 ± 0.6
ClC[C@@H]1C=C2SC=C[C@H]21  38.7 ± 0.6
C=C=CC(=S)/C=C/CCl  46.0 ± 0.6

NC(=O)[SiH2]CC1CSC=N1  0.0
N=C(O)[C@]12N[C@H](C[SiH2]1)CS2  4.1 ± 0.7
CC1=NC(=S)C(N)(O)[SiH2]C1  18.3 ± 0.7
N[C@@]1(O)[SiH2]C[C@@H]2CSC1=N2  32.4 ± 0.7